Isomers, calculated energies in eV (gas phase, electronic energies; best shapes found; ±0.02 eV)

O=C/C=C/C=C\S < O=CC/C=C/C=S < O=CCC1C=CS1 < O=CCC=C=CS < O[C@@H]1C[C@@H]1C=C=S < O=C1CC1/C=C\S
0.00, 0.13, 0.34, 0.91, 1.12, 1.13

PC1C=NCO1 < C1N[C@@H]2P[C@@H]2O1 < OCNC1C=P1 < C1=[PH]=COCN1
0.00, 0.41, 0.99, 2.40

C=C/C=C(\C)CBr < C=C/C=C(/C)CBr < CC1(CBr)C=CC1 < C[C@@]12CC[C@@H]1[C@H]2Br
0.00, 0.01, 0.48, 0.78

CC1=C[C@@H](O)O[C@H]1N(C)S < C=NC(S)/C(C)=C\C(O)O < CN1O[C@H](O)C[C@]2(C)S[C@H]12 < CC1=C[C@@H](O)ON(C)[C@H]1S < C/C(=C/C=O)C(S)N(C)O < CC1=CC(O)O[NH+](C)C1[S-] < C[C@@H]1[C@H]2O[C@H]2ON(C)[C@H]1S
0.00, 0.26, 1.00, 1.08, 1.59, 1.76, 1.94

CC(C(=O)F)C(C)(C)C < C/C(=C(\O)F)C(C)(C)C < C[C@@H]1O[C@@]1(F)C(C)(C)C
0.00, 1.12, 1.25

C=C(CC)NC[SiH2]F < CCC1(CF)NC[SiH2]1 < CC/C(=C/F)NC[SiH3]
0.00, 2.31, 2.39